Computed reactions, easiest found (electronic energies, gas phase; ±0.5 kcal/mol)

{"reactant": "N[Si]12OC1=C2Cl", "reactions_kcal_mol": [{"product": "[NH2+]=[Si-]OC#CCl", "reaction_energy": -15, "barrier": 1}, {"product": "N[Si](=O)C#CCl", "reaction_energy": -45, "barrier": 13}]}